Reactions found by calculation (gas phase, no zero-point energy; products apart, ions in contact; from a machine-learned potential, ±0.6 kcal/mol)

CON(C#N)[N:2]([NH:1]C)[F:3]>>CON(C#N)/[N:2]=[N:1]/C.[FH:3]
broken N1–H4, N2–F3; formed F3–H4
barrier 7.6 kcal/mol; reaction energy -35.0 kcal/mol

CO[N:3](C#[N:4])[N:2](F)[NH:1]C>>C/[N:1]=[N:2]\F.CO[N:3]=C=[NH:4]
broken N1–H5, N2–N3; formed N4–H5
barrier 22.9 kcal/mol; reaction energy -10.1 kcal/mol

C[NH:1][N:2](F)[N:3](C#N)[O:4]C>>C/[N:1]=[N:2]\F.C[OH+:4][N:3]=C=[N-]
broken N1–H5, N2–N3; formed O4–H5
barrier 31.3 kcal/mol; reaction energy 24.0 kcal/mol

CN[N:1]([F:2])[N:3](C#[N:4])[O:5][CH3:6]>>CN/[N:1]=[N:3]/C#[NH+:4].[F-:2].[O:5]=[CH2:6]
broken N1–F2, N3–O5, C6–H7; formed N4–H7
barrier 49.0 kcal/mol; reaction energy -20.4 kcal/mol